Calculated reactions, lowest barriers found (gas phase, no zero-point energy; products apart)

OC1(O)OC1CCl

| product | barrier (kJ/mol) | reaction energy (kJ/mol) | kind |
|---|---|---|---|
| O=C(O)C(O)CCl | 93 ± 2 | -135 ± 2 |  |
| O.O=C1OC1CCl | 200 ± 2 | 46 ± 2 | loss of water |
| O=C(O)OCCCl | 228 ± 2 | -148 ± 2 |  |

C=CC(=C=S)C(=S)CF

| product | barrier (kJ/mol) | reaction energy (kJ/mol) | kind |
|---|---|---|---|
| FCC(=S)C1=CCC1=S | 130 ± 3 | 22 ± 3 | ring closure (ring of 4) |
| C=C/C(C=S)=C1\SC1F | 159 ± 3 | 29 ± 3 |  |
| FCC(=S)[C@]12C[C@H]1C2=S | 218 ± 3 | 93 ± 3 |  |
| C=C1C(=S)/C1=C(/S)CF | 249 ± 3 | 121 ± 3 |  |

CN(C=O)OC(N)=S

| product | barrier (kJ/mol) | reaction energy (kJ/mol) | kind |
|---|---|---|---|
| C=NC=O.NC(=O)S | 143 ± 2 | -72 ± 2 |  |
| C/N=C\OSC(N)=O | 177 ± 9 | -72 ± 2 | [3,3] sigmatropic shift |
| CN(C=O)OC(=N)S | 181 ± 2 | 48 ± 2 | [1,3] hydrogen shift |
| C/N=C/OC1(N)OS1 | 222 ± 2 | 67 ± 2 |  |